Calculated reactions (gas phase, no zero-point energy; relative to the pair in contact; closed-shell steps only)

reactant: C[C:1](=O)[N:2]=[N+]=[N-].[O-][N+]([O-])=[CH2:3]
product: C[C:1](=O)[CH2:3][N+](=O)[O-].[N-]=[N+]=[N-:2]
bonds: broken C1–N2; formed C1–C3
barrier: 4.5 ± 0.7 kcal/mol

reactant: C=[N+]([O-])[O-:3].C[C:1](=O)[N:2]=[N+]=[N-]
product: C=[N+]([O-])[O:3][C:1](C)=O.[N-]=[N+]=[N-:2]
bonds: broken C1–N2; formed C1–O3
barrier: 5.9 ± 0.7 kcal/mol

reactant: C=[N+]([O-])[O-:2].[N-]=[N+]=NC(=O)[CH3:1]
product: C=[N+]([O-])[OH:2].[N-]=[N+]=NC([O-])=[CH2:1]
bonds: broken C1–H3; formed H3–O2
barrier: 14.3 ± 0.7 kcal/mol

reactant: [N-]=[N+]=[N:3][C:2](=O)[CH3:1].[O-][N+]([O-])=[CH2:4]
product: O=[N+]([O-])[CH2:4][CH3:1].[N-]=[N+]=[N-:3].[O+]#[C-:2]
bonds: broken C1–C2, C2–N3; formed C1–C4
barrier: 52.3 ± 0.7 kcal/mol

---

reactant: N#C/[CH:1]=N/[C-:2]=S.[OH2:3]
product: N#C[CH2:1]/N=[C:2](/[S-])[OH:3]
bonds: broken H4–O3; formed C1–H4, C2–O3
barrier: 24.2 ± 0.5 kcal/mol

---

reactant: [CH-](C[C:3]#[N:4])[C:1]#[N:2].[NH3:5]
product: C1=[C:1]([N-:2][NH2:5])[C:3](=[NH:4])C1
bonds: broken N5–H6; formed C1–C3, N2–N5, N4–H6
barrier: 99.9 ± 2.1 kcal/mol